Computed activation energies (gas phase, no zero-point energy; relative to the pair in contact; ±1 kcal/mol)

From C=[OH+].O=[N+]([O-])OCCCO
* C=O.O=[N+]=O.OCCCO, barrier 1.7 kcal/mol

* * *

From COc1ccc(CO[N+](=O)[O-])cc1.[Cl-]
* COc1ccc(CCl)cc1.O=[N+]([O-])[O-], barrier 17.2 kcal/mol
* COc1ccc(C=O)cc1.O=NO.[Cl-], barrier 33.3 kcal/mol
* COc1ccc(CON=O)cc1.[O-]Cl, barrier 59.1 kcal/mol

* * *

From NCCO[N+](=O)[O-].[N-]=[N+]=[N-]
* NCC[O-].[N-]=[N+]=N[N+](=O)[O-], barrier 31.7 kcal/mol